Lowest calculated barriers found (gas phase, electronic energies; reactants and products apart; closed-shell steps only)

reaction, barrier, reaction energy (eV)
CC[C@@H]1C[C@H](N)C=C=C1S>>CC[C@@H]1C[C@H](N)C=CC1=S,1.06 ± 0.03,-1.92 ± 0.03
CC[C@@H]1C[C@H](N)C=C=C1S>>CC[C@@H]1C[C@H]([NH3+])C#C[C-]1S,2.90 ± 0.03,2.71 ± 0.03
CC[C@@H]1C[C@H](N)C=C=C1S>>CCC1C=CC=C=C1S.N,2.93 ± 0.03,0.61 ± 0.03
CC[C@@H]1C[C@H](N)C=C=C1S>>CCC(C)C(S)=C=CC=N,4.05 ± 0.03,-0.56 ± 0.03
NC1CCC1>>C=C.C=CN,2.96 ± 0.09,0.82 ± 0.02
NC1CCC1>>C=CCCN,3.06 ± 0.02,-0.09 ± 0.02
NC1CCC1>>CC/C=C/N,3.17 ± 0.09,-0.31 ± 0.02
NC1CCC1>>C1=CCC1.N,3.25 ± 0.02,0.90 ± 0.02
NC1CCC1>>C=CC(C)N,3.45 ± 0.09,-0.17 ± 0.02
NC1CCC1>>C=C(N)CC,3.52 ± 0.09,-0.44 ± 0.02
NC1CCC1>>CCCC=N,3.81 ± 0.02,-0.39 ± 0.02
NC1CCC1>>C1[C@H]2C[C@@H]12.N,4.41 ± 0.09,1.56 ± 0.02
NC1CCC1>>N=C1CCC1.[H][H],4.53 ± 0.02,1.24 ± 0.02
C=CC[C@@H]1CC[C@H]1C(N)=O>>C=CC[C@@H]1CC[C@H]1C(=N)O,1.99 ± 0.03,0.49 ± 0.03
C=CC[C@@H]1CC[C@H]1C(N)=O>>N=C1OCCC[C@@H]2CC[C@@H]12,3.08 ± 0.03,0.23 ± 0.03
C=CC[C@@H]1CC[C@H]1C(N)=O>>C=CCC1CCC1.N=C=O,3.78 ± 0.03,0.81 ± 0.03
CCCC(=O)OC(=N)O>>CCCC(=O)O.N#CO,1.36 ± 0.03,0.88 ± 0.03
CCCC(=O)OC(=N)O>>CCCC(=O)OC(N)=O,1.52 ± 0.03,-0.70 ± 0.03
CCCC(=O)OC(=N)O>>CCC=C=O.NC(=O)O,2.36 ± 0.03,0.55 ± 0.03
CCCC(=O)OC(=N)O>>C=C.C=C(O)OC(=N)O,3.06 ± 0.03,2.18 ± 0.03
O=C=CNS.S=CO/C=N/Br>>O=C(/C=N\S)SCO/C=N/Br,0.87 ± 0.03,-1.80 ± 0.03
O=C=CNS.S=CO/C=N/Br>>SNC#COC(S)O/C=N/Br,1.62 ± 0.03,0.76 ± 0.03
CC1(F)CC1.Cl/C=C\CCl>>C[C@@]1(F)CC[C@@H](CCl)[C@H]1Cl,2.58 ± 0.09,-2.38 ± 0.03
CC1(F)CC1.Cl/C=C\CCl>>CC1([C@@H](CCl)[C@H](F)Cl)CC1,3.78 ± 0.03,-1.10 ± 0.03
CC1(F)CC1.Cl/C=C\CCl>>C[C@@]1(F)C[C@H]1[C@@H](Cl)CCCl,4.01 ± 0.03,-1.26 ± 0.03
CC1(F)CC1.Cl/C=C\CCl>>FC1(CC(Cl)CCCl)CC1,4.02 ± 0.03,-1.17 ± 0.03
CC1(F)CC1.Cl/C=C\CCl>>FC1(CC(CCl)CCl)CC1,4.03 ± 0.03,-1.12 ± 0.03
CCC(S)C#CCP>>C=C=C(P)C(S)CC,2.32 ± 0.03,-0.09 ± 0.02
CCC(S)C#CCP>>CCC1S/C1=C/CP,2.59 ± 0.02,-0.43 ± 0.02
CCC(S)C#CCP>>CCC(S)/C=C1\CP1,2.63 ± 0.09,-0.32 ± 0.02
CCC(S)C#CCP>>C/C=C/C#CCP.S,2.64 ± 0.09,0.68 ± 0.02
CCC(S)C#CCP>>PCC1CCC=C1S,3.31 ± 0.09,-1.31 ± 0.02
CCC(S)C#CCP>>CC(S)CC#CCP,3.85 ± 0.02,-0.14 ± 0.02
C=CC[C@@H]1CC[C@H]1c1cccs1>>C=CCC(=C)C(C)c1cccs1,3.61 ± 0.09,-0.15 ± 0.04